Lowest calculated barriers found (gas phase, no zero-point energy; reactants and products apart; closed-shell steps only)

# C=C[C@H](C)[C@H](Cl)CN
→ C[C@@H]1[C@H](Cl)CN[C@H]1C: barrier 56.2 ± 0.6 kcal/mol; ΔE -14.4 ± 0.6 kcal/mol
→ C[C@H]1[C@@H](C)NC[C@H]1Cl: barrier 58.5 ± 0.6 kcal/mol; ΔE -11.9 ± 0.6 kcal/mol
→ C[C@H]1CCNC[C@H]1Cl: barrier 63.9 ± 0.6 kcal/mol; ΔE -17.8 ± 0.6 kcal/mol
→ C=CC(C)CCl.C=N: barrier 107.3 ± 0.6 kcal/mol; ΔE +23.0 ± 0.6 kcal/mol

# C#CC(C)=O.FCOCS
→ CC(O)=C=CSCOCF: barrier 31.4 ± 0.7 kcal/mol; ΔE -14.8 ± 0.7 kcal/mol
→ C#CC(C)(O)SCOCF: barrier 41.0 ± 0.7 kcal/mol; ΔE -11.1 ± 0.7 kcal/mol
→ C=C(SCOCF)C(C)=O: barrier 47.5 ± 2.1 kcal/mol; ΔE -39.2 ± 0.7 kcal/mol
→ CC(O)=C=CC(S)OCF: barrier 66.8 ± 0.7 kcal/mol; ΔE -16.7 ± 0.7 kcal/mol
→ CC(O)=C=CC(F)OCS: barrier 72.0 ± 0.7 kcal/mol; ΔE -16.1 ± 0.7 kcal/mol

# OC[C@]1(C[SiH3])C=C[C@H]1S
→ OC/C(=C/C=C/S)C[SiH3]: barrier 31.9 ± 0.6 kcal/mol; ΔE -13.5 ± 0.6 kcal/mol
→ OC/C(=C\C=C/S)C[SiH3]: barrier 37.2 ± 0.6 kcal/mol; ΔE -12.1 ± 0.6 kcal/mol
→ OC[C@]1(C[SiH3])C[C@H]2S[C@H]21: barrier 57.1 ± 0.6 kcal/mol; ΔE -5.3 ± 0.6 kcal/mol
→ OCC(/C=C\C=S)C[SiH3]: barrier 61.0 ± 0.6 kcal/mol; ΔE -10.4 ± 0.6 kcal/mol
→ [SiH3]C[C@@]12CO[C@@H]1C[C@H]2S: barrier 68.9 ± 0.6 kcal/mol; ΔE +5.6 ± 0.6 kcal/mol

# O=C1NC12CC2
→ N=C1CC1.[C-]#[O+]: barrier 24.0 ± 0.5 kcal/mol; ΔE -10.9 ± 0.4 kcal/mol
→ N=C1OC12CC2: barrier 35.6 ± 0.5 kcal/mol; ΔE +5.0 ± 0.4 kcal/mol
→ N=C1CCC1=O: barrier 36.5 ± 0.5 kcal/mol; ΔE -32.0 ± 0.4 kcal/mol
→ O=[C-][NH+]=C1CC1: barrier 40.9 ± 2.0 kcal/mol; ΔE +35.2 ± 2.0 kcal/mol
→ CCC1=NC1=O: barrier 68.6 ± 0.4 kcal/mol; ΔE -19.0 ± 0.4 kcal/mol
→ OC1=NC12CC2: barrier 71.0 ± 0.4 kcal/mol; ΔE +10.4 ± 0.4 kcal/mol
→ O=CN=C1CC1: barrier 84.3 ± 2.0 kcal/mol; ΔE -13.5 ± 0.4 kcal/mol

# COC1CNO1.OCC1C=CN1
→ CO[C@H](CN)O[C@H]1C=N[C@@H]1CO: barrier 37.5 ± 2.2 kcal/mol; ΔE -64.1 ± 0.8 kcal/mol
→ CO[C@H]1CN([C@@H]2CN[C@H]2CO)O1: barrier 79.2 ± 0.9 kcal/mol; ΔE -26.7 ± 0.8 kcal/mol

# CC[C@H]([C@H](C)S)C(C)(C)N
→ C/C=C(/CC)C(C)(C)N.S: barrier 66.8 ± 0.7 kcal/mol; ΔE +20.4 ± 0.7 kcal/mol
→ C=CC(CC)C(C)(C)N.S: barrier 68.3 ± 0.7 kcal/mol; ΔE +18.0 ± 0.7 kcal/mol
→ C=C(C)[C@H](CC)[C@H](C)S.N: barrier 73.5 ± 0.7 kcal/mol; ΔE +13.8 ± 0.7 kcal/mol
→ CC=S.CCCC(C)(C)N: barrier 80.5 ± 0.7 kcal/mol; ΔE +18.3 ± 0.7 kcal/mol

# C[C@H]1[C@H]([SiH3])[C@]1(C)N
→ CC(=N)C(C)C[SiH3]: barrier 51.9 ± 2.1 kcal/mol; ΔE -10.6 ± 0.5 kcal/mol
→ C=C(N)C(C)C[SiH3]: barrier 64.5 ± 0.5 kcal/mol; ΔE -6.9 ± 0.5 kcal/mol
→ C[C-]1[C@H]([SiH3])[C@]1(C)[NH3+]: barrier 73.5 ± 0.5 kcal/mol; ΔE +70.7 ± 0.5 kcal/mol
→ CC(=[NH2+])C(C)C[SiH2-]: barrier 77.9 ± 0.5 kcal/mol; ΔE +36.5 ± 2.1 kcal/mol

# CC(C)=C(F)OC(C)N
→ CC(C)C(=O)F.CC=N: barrier 24.7 ± 0.6 kcal/mol; ΔE -6.2 ± 0.6 kcal/mol
→ C=CN.CC(C)C(=O)F: barrier 29.8 ± 0.6 kcal/mol; ΔE -3.2 ± 0.6 kcal/mol
→ CC(N)C(C)(C)C(=O)F: barrier 35.9 ± 0.6 kcal/mol; ΔE -24.7 ± 0.6 kcal/mol
→ CC(C)=C(O)F.CC=N: barrier 38.1 ± 0.7 kcal/mol; ΔE +16.9 ± 0.6 kcal/mol